Calculated relative energies of isomers, kJ/mol (gas phase, electronic energies; best shapes found; from a machine-learned potential)

C=NC(=C)[SiH](C)C=S < C=NS[C@H]1C(=C)[Si@H]1C < C[SiH]1C=C1CCN=S
0, 99 ± 2, 147 ± 9

---

O=C1CC=C(Cl)CC1 < O=C1CC=C(CCl)C1 < OC1=CC=C(Cl)CC1 ≈ OC1=CCC(Cl)=CC1 < CC/C(Cl)=C\C=C=O < O=C1C[C@H]2[C@@H](Cl)C[C@@H]12
0, 10 ± 2, 30 ± 2, 30 ± 2, 92 ± 2, 117 ± 2

---

O=C(NO)Nc1ccco1 < O=C(/N=C1/CC=CO1)NO < O/N=C(/O)Nc1ccco1 < [O-]/C(=N\c1ccco1)[NH2+]O < O=C/C=C\C=N/C(=O)NO < [O-]/C(=N\O)[NH2+]c1ccco1
0, 36 ± 3, 40 ± 3, 76 ± 3, 91 ± 3, 144 ± 3

---

NN[C@]12CCC[C@H]1OCC2 < C[C@H]1C[C@@]2(CCOC2)NN1 < C=CCC(=N)CCOCN < C=CCC(C=O)(CC)NN < C=CCC1(NN)CCOC1 < C=CC/C(COCC)=N/N < C=CC/C(CCOC)=N\N
0, 18 ± 3, 19 ± 3, 76 ± 3, 88 ± 3, 97 ± 3, 115 ± 3

---

CNCC(C)=N < CNC/C=C/N < C/N=C/CNC < CNCC1CN1
0, 29 ± 2, 42 ± 2, 86 ± 2

---

O=C(NC1CO1)N[N+](=O)[O-] < N=[N+]([O-])OC(=O)NC1CO1 < O=C(/N=[N+](\[O-])O)NC1CO1 < O=C1NC2CO[N+]([O-])(N1)O2 < N=C(NC1CO1)O[N+](=O)[O-]
0, 59 ± 3, 60 ± 3, 92 ± 3, 151 ± 3

---

C/C=C(\B=C=C=O)CC < C=C=C(BC=C=O)CC < B=C1C(=O)CC=C1CC < C=CC1(CC)BC1=C=O < CCC1=CCOC#CB1
0, 34 ± 3, 56 ± 3, 114 ± 3, 224 ± 3

---

CC(=O)NC(=O)Nc1ccc(Cl)cc1 < O=CCNC(=O)Nc1ccc(Cl)cc1 < O=C(/N=C/CO)Nc1ccc(Cl)cc1 < O=C(Nc1ccc(Cl)cc1)NC1CO1 < O=C(Nc1ccc(Cl)cc1)NC1[CH-][OH+]1
0, 72 ± 4, 105 ± 4, 163 ± 4, 415 ± 4

---

CC(C)NC(=O)NC(N)=O < CC(C)NC(=O)/N=C(\N)O < CC(C)N/C(O)=N\C(N)=O < CC(C)NC(=O)NC(=N)O
0, 41 ± 3, 44 ± 3, 74 ± 3

---

NC(=O)NOc1ccccc1 < N/C(O)=N\Oc1ccccc1 < N=C(O)NOc1ccccc1 < O=C1NOC2(C=CC=CC2)N1 < [NH3+]/C([O-])=N/Oc1ccccc1
0, 36 ± 3, 65 ± 3, 95 ± 3, 134 ± 3